Lowest calculated barriers found (gas phase, no zero-point energy; products apart; closed-shell steps only; machine-learned potential)

reaction, reaction energy, barrier (eV)
CP(C/C=C\N)N(CN)SN>>CP1CCC(N)NSN1CN,-0.43 ± 0.03,2.31 ± 0.03
CP(C/C=C\N)N(CN)SN>>C=N.CP(C/C=C\N)NSN,0.84 ± 0.03,3.08 ± 0.03
CCCC1(O)COC1>>C=C(O)CCC.C=O,0.23 ± 0.01,2.70 ± 0.09
CCCC1(O)COC1>>CCC=C1COC1.O,0.72 ± 0.01,3.30 ± 0.01
CCCC1(O)COC1>>CCCC1=COC1.O,0.77 ± 0.01,3.40 ± 0.01
CCCC1(O)COC1>>CCCC(=O)COC,-0.55 ± 0.01,3.43 ± 0.01
CCCC1(O)COC1>>CCC.O=C1COC1,0.55 ± 0.01,3.86 ± 0.02
C=NO/C(=C/C)C(C)=S>>C#N.CCC(=O)C(C)=S,-1.81 ± 0.03,0.86 ± 0.03
C=NO/C(=C/C)C(C)=S>>C=C/C(ON=C)=C(/C)S,-0.04 ± 0.03,1.07 ± 0.03
C=NO/C(=C/C)C(C)=S>>C=NC(C)C(=O)C(C)=S,-1.82 ± 0.03,1.35 ± 0.09